Calculated reaction energies (electronic energies, gas phase; relative to separate molecules; products apart, ions in contact; closed-shell steps only)

**CC(N)(Br)C1=C(C#N)NOC1**

| product | reaction energy (kcal/mol) |
|---|---|
| C/C(N)=C1/CO[NH+]=C1C#N.[Br-] | 5.4 ± 0.8 |
| CC1(Br)NC(=N)C2=C1CON2 | -1.1 ± 0.8 |

* * *

**C=C(OC)C(OC)C(C)=C=O**

| product | reaction energy (kcal/mol) |
|---|---|
| C=O.CO/C(C)=C\C(C)=C=O | 8.6 ± 0.4 |
| C=C(/C=C(\C)C=O)OC.C=O | 3.0 ± 0.4 |

* * *

**C=C/N=C/OC.NC1=C(CCl)C1**

| product | reaction energy (kcal/mol) |
|---|---|
| CO/C=N/[C@H]1C[C@]2(CCl)C[C-]2[NH2+]1 | -2.2 ± 0.8 |
| CO/C=N/[C@H](C)[C@]1(N)C/C1=C/Cl | -34.0 ± 0.8 |

* * *

**C=C(Cl)C(O)Br.N/N=C/C(N)=O**

| product | reaction energy (kcal/mol) |
|---|---|
| C=C(Cl)[C@H](Br)O[C@]([NH3+])([O-])/C=N/N | 20.9 ± 0.8 |
| N=C(/C=N/N)OC[C@H](Cl)[C@@H](O)Br | -3.7 ± 0.8 |
| C[C@](Cl)(OC(=N)/C=N/N)[C@H](O)Br | -7.3 ± 0.8 |
| C[C@](Cl)(OC(=N)/C=N/N)[C@@H](O)Br | -2.4 ± 0.8 |
| NC(=O)/C=N/NC[C@H](Cl)[C@@H](O)Br | -21.8 ± 0.8 |

* * *

**OCSC1C=C(S)ON1**

| product | reaction energy (kcal/mol) |
|---|---|
| OCS.Sc1ccno1 | -7.5 ± 0.6 |
| O=C(S)/C=C\NSCO | -43.2 ± 0.6 |
| O=C(S)[C@H]1N[C@H]1SCO | -28.4 ± 0.6 |
| C=O.SC1=CC(S)NO1 | 20.9 ± 0.6 |

* * *

**C/C=C/[C@H]1C[C@@]1(N)S**

| product | reaction energy (kcal/mol) |
|---|---|
| CC/C=C\CC(N)=S | -24.0 ± 0.6 |
| C/C=C/C(C)C(N)=S | -25.5 ± 0.6 |

* * *

**CC=C=C(CC)C(O)=S**

| product | reaction energy (kcal/mol) |
|---|---|
| CCC#CCC.O=C=S | -6.1 ± 0.6 |
| C=C.CCC#CC(O)=S | 32.1 ± 0.6 |
| C=CC#CCC.OC=S | 30.4 ± 0.6 |

* * *

**O=[N+]([O-])c1ccc(C2=CC2)cc1.[CH2-][S+](C)C**

| product | reaction energy (kcal/mol) |
|---|---|
| C=S(C)(C)=O.O=Nc1ccc(C2=CC2)cc1 | -0.9 ± 1.1 |

* * *

**CO[C@H](F)[C@@]1(C)C[C@H](C)C1**

| product | reaction energy (kcal/mol) |
|---|---|
| C=C(C)C(F)OC.C=CC | 23.8 ± 0.7 |
| C=C(CC(C)C)C(F)OC | -0.4 ± 0.7 |

* * *

**C[BH2-]/[O+]=C(/C)CC(=O)O**

| product | reaction energy (kcal/mol) |
|---|---|
| CBOC(C)CC(=O)O | -41.2 ± 0.6 |
| BO[C@]1(C)C[C@@](C)(O)O1 | -6.6 ± 0.6 |

* * *

**C#CC(=C)Cl.C=C/N=C1/CN1**

| product | reaction energy (kcal/mol) |
|---|---|
| ClC1=C=CCC(/N=C2/CN2)C1 | -18.6 ± 0.8 |

* * *

**CC(C)(Cl)/C=N\C=S**

| product | reaction energy (kcal/mol) |
|---|---|
| CC(C)(Cl)C1N=CS1 | -3.5 ± 0.6 |
| CC(C)=CN=C=S.Cl | -6.1 ± 0.6 |
| CC(C)=C/N=C\SCl | 3.0 ± 0.6 |
| C=C(C)/C=N\C=S.Cl | 15.8 ± 0.6 |